Computed activation energies (gas phase, no zero-point energy; ±0.6 kcal/mol)

**CC(/N=N/N(N)O)=N\O**

| product | barrier (kcal/mol) | kind |
|---|---|---|
| CC(/N=N/N=O)=N\O.N | 42 | loss of ammonia |
| CC(/N=N/N=N)=N\O.O | 47 | loss of water |

**C=C(O)NC(C)CCl**

| product | barrier (kcal/mol) | kind |
|---|---|---|
| C=C=O.CC(N)CCl | 37 | loss of ketene |
| CC(=O)NC(C)CCl | 44 | [1,3] hydrogen shift |
| C/C(O)=N/C(C)CCl | 56 | [1,3] hydrogen shift |
| C=C(C)NC(=C)O.Cl | 63 | loss of hydrogen chloride |
| C=C=NC(C)CCl.O | 63 | loss of water |
| C#CNC(C)CCl.O | 87 | loss of water |
| C=C(O)/N=C/C.CCl | 103 | loss of chloromethane |

**CC(=O)C(C)CBr**

| product | barrier (kcal/mol) | kind |
|---|---|---|
| C=CC.CC(=O)Br | 54 | loss of propene |
| Br.C=C(C)C(C)=O | 56 | loss of hydrogen bromide |
| C=C(O)C(C)CBr | 70 | [1,3] hydrogen shift |
| CCC(Br)C(C)=O | 71 |  |
| C/C(O)=C(/C)CBr | 71 | [1,3] hydrogen shift |
| C=CCBr.CC=O | 89 | loss of acetaldehyde |
| C.CC(=C=O)CBr | 89 | loss of methane |
| C=C=O.CCCBr | 91 | loss of ketene |